Easiest reactions found, calculated (electronic energies, gas phase; reactants and products apart; closed-shell steps only; machine-learned potential)

CC(=O)CC#N.FC1=CNCN1
* CC(=O)CC(=N)C1(F)C=NCN1, activation energy 108 ± 4 kJ/mol   energy change -113 ± 4 kJ/mol
* CC(=O)CC(=N)C1NCN=C1F, activation energy 111 ± 4 kJ/mol   energy change -107 ± 4 kJ/mol
* CC(=O)C/C=N/C1(F)C=NCN1, activation energy 151 ± 4 kJ/mol   energy change -97 ± 4 kJ/mol

---

CC1(O)OCNO1
* CC(=O)OCNO, activation energy 151 ± 2 kJ/mol   energy change -23 ± 2 kJ/mol
* CC(=O)ONCO, activation energy 160 ± 2 kJ/mol   energy change -28 ± 2 kJ/mol
* C=C(O)ONCO, activation energy 286 ± 2 kJ/mol   energy change 84 ± 2 kJ/mol

---

C=C(CC)C(C)PCC
* C/C=C(/CC)CPCC, activation energy 229 ± 9 kJ/mol   energy change -6 ± 3 kJ/mol
* CC[C@@H]1CP(CC)[C@@H]1C, activation energy 249 ± 9 kJ/mol   energy change -20 ± 3 kJ/mol
* C=C.C=C(CC)C(C)P, activation energy 302 ± 3 kJ/mol   energy change 120 ± 3 kJ/mol
* CCP[C@@H](C)[C@@H]1C[C@@H]1C, activation energy 351 ± 9 kJ/mol   energy change 31 ± 3 kJ/mol
* C.C=PC(C)C(=C)CC, activation energy 375 ± 9 kJ/mol   energy change 83 ± 3 kJ/mol

---

F[C@@]12C=C[C@@H](CC1)N2
* F[C@]12CCC=C[C@H]1N2, activation energy 246 ± 9 kJ/mol   energy change 34 ± 2 kJ/mol
* FC1=C[C@@H]2N[C@@H]2CC1, activation energy 247 ± 9 kJ/mol   energy change 42 ± 2 kJ/mol
* C=CC1(F)CCC=N1, activation energy 318 ± 2 kJ/mol   energy change -3 ± 2 kJ/mol
* C=CC1CC=C(F)N1, activation energy 328 ± 2 kJ/mol   energy change 36 ± 2 kJ/mol
* C=CC1CCC(F)=N1, activation energy 329 ± 3 kJ/mol   energy change -13 ± 2 kJ/mol
* F[C@]12CC[C@@H]3C[C@H]1N32, activation energy 355 ± 9 kJ/mol   energy change 86 ± 2 kJ/mol
* C1=CC2CCC1=N2.F, activation energy 404 ± 2 kJ/mol   energy change 373 ± 9 kJ/mol

---

CCC#CCSN=N
* C=C=C(CC)NN=S, activation energy 143 ± 2 kJ/mol   energy change -7 ± 2 kJ/mol
* CCC#CC=S.N=N, activation energy 200 ± 3 kJ/mol   energy change 75 ± 2 kJ/mol

---

NOC1OC=C(N)O1
* NOC=O.[NH2+]=C=C[O-], activation energy 166 ± 2 kJ/mol   energy change 142 ± 3 kJ/mol
* NC(=O)C(N)OC=O, activation energy 197 ± 9 kJ/mol   energy change -323 ± 2 kJ/mol
* N=C=COC(O)ON, activation energy 308 ± 2 kJ/mol   energy change 83 ± 2 kJ/mol

---

C#CCCO.CCCC(=N)O
* C=C(CCO)NC(=O)CCC, activation energy 131 ± 3 kJ/mol   energy change -182 ± 3 kJ/mol

---

NOC(F)(Cl)OC(F)=C=O
* NC(=O)C(=O)F.O=C(F)Cl, activation energy 45 ± 4 kJ/mol   energy change -414 ± 3 kJ/mol
* O=C1NO[C@@](F)(Cl)O[C@H]1F, activation energy 164 ± 3 kJ/mol   energy change -198 ± 3 kJ/mol

---

COC(CN)(SC)C(C)=O
* C=N.CO/C(SC)=C(\C)O, activation energy 182 ± 3 kJ/mol   energy change 124 ± 3 kJ/mol
* C=N.COC(SC)C(C)=O, activation energy 258 ± 3 kJ/mol   energy change 98 ± 3 kJ/mol
* C=O.CS/C(CN)=C(/C)O, activation energy 261 ± 3 kJ/mol   energy change 72 ± 3 kJ/mol
* COC(N)(CSC)C(C)=O, activation energy 336 ± 3 kJ/mol   energy change -14 ± 3 kJ/mol

---

CCC(=O)/C=C(/N)S
* CC/C(O)=C/C(N)=S, activation energy 1 ± 2 kJ/mol   energy change -42 ± 2 kJ/mol
* CCC(=O)/C=C(/[NH3+])[S-], activation energy 159 ± 2 kJ/mol   energy change 103 ± 2 kJ/mol
* CCC(=O)CC(N)=S, activation energy 199 ± 2 kJ/mol   energy change -39 ± 2 kJ/mol
* CCC(=O)CC(=N)S, activation energy 268 ± 2 kJ/mol   energy change 12 ± 2 kJ/mol
* C/C=C(O)\C=C(\N)S, activation energy 306 ± 2 kJ/mol   energy change 79 ± 2 kJ/mol
* CC/C(O)=C\C(=N)S, activation energy 308 ± 3 kJ/mol   energy change 54 ± 2 kJ/mol

---

B1C=COC1.C#COC(C)Cl
* CC(Cl)OC1=C[BH-]2C[O+]=CC21, activation energy 77 ± 3 kJ/mol   energy change -59 ± 3 kJ/mol

---

N#CC1(N=O)NCNCN1O
* N#C/C(=N/O)N(O)CNC=N, activation energy 163 ± 3 kJ/mol   energy change -73 ± 3 kJ/mol
* C=NCN(O)C(N)(C#N)N=O, activation energy 253 ± 3 kJ/mol   energy change 41 ± 3 kJ/mol
* N=C=C(N=O)NCN/C=N/O, activation energy 256 ± 3 kJ/mol   energy change 60 ± 3 kJ/mol
* N=C=C(N=O)N(O)CNC=N, activation energy 275 ± 4 kJ/mol   energy change 61 ± 3 kJ/mol